Calculated reactions, lowest barriers found (gas phase, no zero-point energy; relative to separate molecules; products apart, ions in contact; closed-shell steps only; from a machine-learned potential)

reaction, barrier, reaction energy (kJ/mol)
C=CC/N=C/CN=C -> C=CC.C=NCC#N | 192 ± 2 | -5 ± 2
C=CC/N=C/CN=C -> C=CCN1CC=NC1 | 202 ± 2 | -49 ± 2
C=CC/N=C/CN=C -> C=C/C=N/C1CN1C | 230 ± 2 | 26 ± 2
C=CC/N=C/CN=C -> C=C/C=N\C1CN1C | 252 ± 2 | 46 ± 2
C=CC/N=C/CN=C -> C=NC[C@@H]1C[C@H]2CN12 | 261 ± 9 | 68 ± 2
C=CC/N=C/CN=C -> C=CCN/C=C/N=C | 262 ± 2 | -10 ± 2
C=CC/N=C/CN=C -> C=CC/N=C/[CH-][NH+]=C | 265 ± 2 | 64 ± 2
C=CC/N=C/CN=C -> C#C.C=NCCN=C | 298 ± 2 | 168 ± 2
CO/C(N)=C(\C)SC -> CO.CSC(C)=C=N | 250 ± 2 | 116 ± 2
CN(S)PC#N.CN1CO1 -> C/[N+](S)=P\C#N.CNC[O-] | 138 ± 9 | 4 ± 9
CN(S)PC#N.CN1CO1 -> CNCOP(C#N)N(C)S | 164 ± 9 | -333 ± 3